Computed reactions and their energies (gas phase, electronic energies; reactants and products apart; machine-learned potential, ±0.5 kcal/mol)

BO.N#CS

| product | reaction energy (kcal/mol) | kind |
|---|---|---|
| O/[BH-]=N/C#[S+].[H][H] | -32.1 |  |
| N#CS[BH2-][OH2+] | -4.4 | addition |
| N#CSBO.[H][H] | -17.1 |  |
| O/[BH-]=N/C=[SH+] | -36.3 | addition |
| [BH2-]=NC(O)=[SH+] | -3.9 |  |
| N=C(S)BO | -25.1 | addition |


BO.N#CB(O)O

| product | reaction energy (kcal/mol) | kind |
|---|---|---|
| N#CB(O)O[BH2-][OH2+] | -6.2 | addition |
| N#C[BH2-][OH+]B(O)O | -17.7 |  |
| BOB(O)C#N.O | 7.7 |  |
| OB/N=C/B(O)O | -23.1 | addition |
| N#CB(O)OBO.[H][H] | -23.9 |  |
| BOB(O)O.[C-]#[NH+] | 2.4 |  |
| BOC(=N)B(O)O | 2.2 | addition |
| N=C(BO)B(O)O | -5.3 | addition |